Calculated reactions, lowest barriers found (gas phase, no zero-point energy; reactants and products apart; closed-shell steps only)

{
 "reactant": "C=C(F)CC(O)(F)CC",
 "reactions_kcal_mol": [
  {
   "product": "C=C(C)F.CCC(=O)F",
   "barrier": 40,
   "reaction_energy": 4,
   "error": 1
  },
  {
   "product": "C=C(F)CC(=O)CC.F",
   "barrier": 42,
   "reaction_energy": 11,
   "error": 1,
   "type": "loss of hydrogen fluoride"
  },
  {
   "product": "C=C(F)C/C(O)=C\\C.F",
   "barrier": 57,
   "reaction_energy": 22,
   "error": 1,
   "type": "loss of hydrogen fluoride"
  },
  {
   "product": "C=C(F)/C=C(/O)CC.F",
   "barrier": 58,
   "reaction_energy": 19,
   "error": 1,
   "type": "loss of hydrogen fluoride"
  },
  {
   "product": "C=C=CC(O)(F)CC.F",
   "barrier": 76,
   "reaction_energy": 28,
   "error": 1,
   "type": "loss of hydrogen fluoride"
  },
  {
   "product": "C=C(F)CC(=O)F.CC",
   "barrier": 90,
   "reaction_energy": 9,
   "error": 1,
   "type": "loss of ethane"
  },
  {
   "product": "CC[C@@]1(F)C[C@@H](F)CO1",
   "barrier": 91,
   "reaction_energy": -8,
   "error": 1
  }
 ]
}

---

{
 "reactant": "NC(O)C1C=C1",
 "reactions_kcal_mol": [
  {
   "product": "N.O=CC1C=C1",
   "barrier": 42,
   "reaction_energy": 7,
   "error": 1,
   "type": "loss of ammonia"
  },
  {
   "product": "O[C@@H]1[NH2+][C@@H]2[CH-][C@H]12",
   "barrier": 44,
   "reaction_energy": 41,
   "error": 1,
   "type": "ring closure (ring of 4)"
  },
  {
   "product": "C1=CC1.NC=O",
   "barrier": 46,
   "reaction_energy": 2,
   "error": 1
  },
  {
   "product": "N=CC1C=C1.O",
   "barrier": 51,
   "reaction_energy": 11,
   "error": 1,
   "type": "loss of water"
  },
  {
   "product": "C1=CC1.N=CO",
   "barrier": 56,
   "reaction_energy": 13,
   "error": 1
  }
 ]
}

---

{
 "reactant": "C=C1CN=C1F.FCOC1=CN1",
 "reactions_kcal_mol": [
  {
   "product": "FCOC1=N[C@@H]1C[C@H]1CN=C1F",
   "barrier": 5,
   "reaction_energy": -66,
   "error": 1,
   "type": "addition"
  },
  {
   "product": "FCO[C@@]12C[C@]3(CN=C3F)[C@@H]1N2",
   "barrier": 26,
   "reaction_energy": -65,
   "error": 2,
   "type": "[2+2] cycloaddition"
  }
 ]
}

---

{
 "reactant": "C=C1C/C1=N\\O.N/C(S)=C1/CO1",
 "reactions_kcal_mol": [
  {
   "product": "C[C@@]1([C@@]2(C(N)=S)CO2)C/C1=N\\O",
   "barrier": 13,
   "reaction_energy": -68,
   "error": 1,
   "type": "addition"
  },
  {
   "product": "[NH2+]=C(S)C1(CC2=C([N-]O)C2)CO1",
   "barrier": 16,
   "reaction_energy": 7,
   "error": 2,
   "type": "addition"
  },
  {
   "product": "NC(=S)C1(CC2=C(NO)C2)CO1",
   "barrier": 18,
   "reaction_energy": -42,
   "error": 1,
   "type": "addition"
  }
 ]
}

---

{
 "reactant": "C[C@H](C=O)O[C@@H](C)[SiH3]",
 "reactions_kcal_mol": [
  {
   "product": "C[C@@H]1CO[SiH2][C@H](C)O1",
   "barrier": 39,
   "reaction_energy": -41,
   "error": 1
  },
  {
   "product": "C/C=C/O.CC(=O)[SiH3]",
   "barrier": 50,
   "reaction_energy": 12,
   "error": 1
  },
  {
   "product": "C=C[SiH3].CC(O)C=O",
   "barrier": 64,
   "reaction_energy": 10,
   "error": 1
  },
  {
   "product": "C/C(=C\\O)OC(C)[SiH3]",
   "barrier": 75,
   "reaction_energy": 8,
   "error": 1,
   "type": "[1,3] hydrogen shift"
  }
 ]
}

---

{
 "reactant": "CN(N)C(C)(C)C",
 "reactions_kcal_mol": [
  {
   "product": "C=NC(C)(C)C.N",
   "barrier": 72,
   "reaction_energy": -11,
   "error": 1,
   "type": "loss of ammonia"
  }
 ]
}